Computed activation energies (electronic energies, gas phase; closed-shell steps only)

BOC(C)(CC)[O:1][CH2:2][NH2:3] → BOC(C)(CC)[OH:1].[CH2:2]=[NH:3] (fragmentation): broken O1-C2, N3-H4; formed O1-H4; barrier 212 ± 3 kJ/mol

B[O:1][C:2](C)(CC)[O:3][CH2:4]N → B[O:1][CH2:4]N.CC[C:2](C)=[O:3] (fragmentation): broken O1-C2, O3-C4; formed O1-C4; barrier 224 ± 3 kJ/mol

B[O:1][C:2](CC)(OCN)[CH3:3] → B[OH:1].CC[C:2](OCN)=[CH2:3] (fragmentation): broken O1-C2, C3-H4; formed O1-H4; barrier 231 ± 3 kJ/mol

BO[C:1](CC)([CH3:2])[O:3]CN → BO[C:1](CC)=[CH2:2].NC[OH:3] (fragmentation): broken C1-O3, C2-H4; formed O3-H4; barrier 305 ± 3 kJ/mol

NC(/C(Cl)=C\[S:2][SH:3])=[CH2:1] → N/C(=C(\Cl)C=[S:2])[CH2:1][SH:3] ([1,5] shift of a group): broken S2-S3; formed C1-S3; barrier 140 ± 2 kJ/mol

NC(/C(Cl)=[CH:2]\SS)=[CH2:1] → NC1=C(Cl)[CH:2](SS)[CH2:1]1 (ring closure (ring of 4)): formed C1-C2; barrier 154 ± 2 kJ/mol

NC(/C(Cl)=[CH:2]\S[SH:3])=[CH2:1] → NC1=C(Cl)[CH2:2]S[S:3][CH2:1]1 (rearrangement): broken S3-H4; formed C1-S3, C2-H4; barrier 225 ± 9 kJ/mol

CCO/C(=C/[CH3:1])[CH2:2][Br:3] → CCOC(C=[CH2:1])=[CH2:2].[BrH:3] (loss of hydrogen bromide): broken C1-H4, C2-Br3; formed Br3-H4; barrier 186 ± 2 kJ/mol

C/[CH:1]=C(\CBr)[O:2][CH2:3]C → C[CH:1](C(CBr)=[O:2])[CH2:3]C ([1,3] shift of a group): broken O2-C3; formed C1-C3; barrier 311 ± 9 kJ/mol

C/C=[C:1](\[CH2:2]Br)[O:3]CC → CC=[C:1]=[CH:2]Br.CC[OH:3] (loss of ethanol): broken C1-O3, C2-H4; formed O3-H4; barrier 336 ± 2 kJ/mol

CN1CC1[CH2:1][CH2:2][Br:3] → CN1CC1[CH:1]=[CH2:2].[BrH:3] (loss of hydrogen bromide): broken C1-H4, C2-Br3; formed Br3-H4; barrier 249 ± 2 kJ/mol

C[N:1]1C[CH:2]1[CH2:3]CBr → C[NH:1]C/[CH:2]=[CH:3]\CBr (rearrangement): broken N1-C2, C3-H4; formed N1-H4; barrier 262 ± 2 kJ/mol

BrCC[CH:3]1C[N:2]1[CH3:1] → BrCC[CH2:3]C[N:2]=[CH2:1] (rearrangement): broken C1-H4, N2-C3; formed C3-H4; barrier 279 ± 9 kJ/mol

CN1CC1[CH2:1][CH2:2][Br:3] → CN1C[C@H]1[C@@H:1]([CH3:2])[Br:3] (rearrangement): broken C1-H4, C2-Br3; formed C1-Br3, C2-H4; barrier 283 ± 2 kJ/mol

BrCCC1[N:2]([CH3:1])[CH2:3]1 → BrCCC([N:2]=[CH2:1])[CH3:3] (rearrangement): broken C1-H4, N2-C3; formed C3-H4; barrier 291 ± 9 kJ/mol